[1,2] hydrogen shift, calculated (gas phase, no zero-point energy; closed-shell steps only; ±0.5 kcal/mol)

(barrier, reaction energy; kcal/mol)
C=C1[C]NN1F>>C=C1C=NN1F  43  -35
BC1=C(C)[C@@H]([C@@H](C)CC)O1>>[BH2-]=C1[O+]=C([C@@H](C)CC)[C@@H]1C  44  27
CCCC/C(CN)=N/O>>CCCC/C(CN)=[NH+]/[O-]  56  9
C/[O+]=C(/C)CO>>CO/C(C)=C\[OH2+]  61  19
ON1CC=C1Cl>>O[N+]1=CC[C-]1Cl  62  31
C/C=C/C(C)/C=C\N>>C/C=C/C(C)C[C]N  64  34